Lowest calculated barriers found (gas phase, no zero-point energy; reactants and products apart; closed-shell steps only)

From N=C/N=C\Cl.O=C1SS1

| product | barrier (kJ/mol) | reaction energy (kJ/mol) | kind |
|---|---|---|---|
| N=C=NC(Cl)C1(O)SS1 | 232 ± 3 | -62 ± 3 | addition |

From CCC1OCC=C(O)O1

| product | barrier (kJ/mol) | reaction energy (kJ/mol) | kind |
|---|---|---|---|
| C=CC(=O)O.CCC=O | 109 ± 2 | -5 ± 2 | retro-[4+2] cycloaddition |
| CCC(O)OCC=C=O | 208 ± 2 | 47 ± 2 |  |
| CCC1OCCC(=O)O1 | 219 ± 2 | -75 ± 2 | [1,3] hydrogen shift |

From C=C(C(N)O)C(F)(CO)CO

| product | barrier (kJ/mol) | reaction energy (kJ/mol) | kind |
|---|---|---|---|
| C=C(C=O)C(F)(CO)CO.N | 150 ± 3 | 53 ± 3 | loss of ammonia |
| C=C(C=N)C(F)(CO)CO.O | 201 ± 3 | 70 ± 3 | loss of water |
| C=CC(F)(CO)CO.NC=O | 295 ± 3 | 17 ± 3 |  |
| C[C@@]1(C(F)(CO)CO)N[C@H]1O | 303 ± 3 | 53 ± 3 |  |
| C=C([C@@H](N)O)[C@](O)(F)CCO | 422 ± 3 | -29 ± 3 |  |

From CPC(C)CF.[C]1C=NC=C=N1

| product | barrier (kJ/mol) | reaction energy (kJ/mol) | kind |
|---|---|---|---|
| CP[C@@H](C)[C@@H](F)C1=N[C]CN=C1 | 282 ± 9 | -110 ± 4 | addition |

From CC[C@@]1(Cl)SC[C@@]1(C)O

| product | barrier (kJ/mol) | reaction energy (kJ/mol) | kind |
|---|---|---|---|
| C/C=C1/SCC1(C)O.Cl | 185 ± 3 | 73 ± 3 | loss of hydrogen chloride |
| C/C=C(/Cl)C(C)(O)CS | 246 ± 9 | 25 ± 3 |  |
| C=C1CSC1(Cl)CC.O | 319 ± 3 | 79 ± 3 | loss of water |
| CCC1(Cl)SC=C1C.O | 325 ± 3 | 76 ± 3 | loss of water |
| CCC(Cl)SCC(C)=O | 331 ± 3 | -24 ± 3 |  |
| CCC(Cl)(SC)C(C)=O | 334 ± 3 | -20 ± 3 |  |

From C=CC(N)(OCN)C(=C)C

| product | barrier (kJ/mol) | reaction energy (kJ/mol) | kind |
|---|---|---|---|
| C=CC(=N)C(=C)C.NCO | 218 ± 3 | 41 ± 3 |  |
| C=CC(N)(O)C(=C)C.C=N | 243 ± 3 | 72 ± 3 |  |
| C=C1CCCC1(N)OCN | 288 ± 9 | -70 ± 3 |  |
| C=C[C@@]1(OCN)C[C@@]1(C)N | 370 ± 3 | 52 ± 3 |  |
| C=C.C=C(C)C(=N)OCN | 397 ± 3 | 30 ± 3 | loss of ethylene |

From CC(C)N(C)C(=O)CN

| product | barrier (kJ/mol) | reaction energy (kJ/mol) | kind |
|---|---|---|---|
| CC(C)[NH+](C)C1([O-])CN1 | 260 ± 3 | 224 ± 3 |  |
| CC(C)N(C)/C(O)=C\N | 267 ± 3 | 113 ± 3 | [1,3] hydrogen shift |
| C/N=C(\O)CN.C=CC | 286 ± 3 | 145 ± 3 | loss of propene |
| CN=C(C)C.NCC=O | 329 ± 3 | 139 ± 3 |  |
| C=CC.CNC(=O)CN | 342 ± 3 | 72 ± 3 | loss of propene |
| C=NC(C)C.NCC=O | 366 ± 3 | 151 ± 3 |  |

From ONC1(Cl)COC1

| product | barrier (kJ/mol) | reaction energy (kJ/mol) | kind |
|---|---|---|---|
| Cl.ON=C1COC1 | 149 ± 2 | 35 ± 2 | loss of hydrogen chloride |
| C=C(Cl)NO.C=O | 282 ± 9 | 41 ± 2 | retro-[2+2] cycloaddition |